Computed reactions, easiest found (gas phase, electronic energies; reactants and products apart; closed-shell steps only)

product, barrier, reaction energy (kJ/mol)

C/C(CBr)=C(/N)F
Br.C=C(C)C(=N)F	54 ± 2	42 ± 2
CC(=C=N)CBr.F	245 ± 2	92 ± 2
CC(CBr)C(=N)F	267 ± 2	-28 ± 2
C/C(=C/Br)C(=N)F.[H][H]	303 ± 2	138 ± 2


C=NCCC(O)C#CC
CC1=C=C(O)CCNC1	201 ± 3	-20 ± 3
C=CN=C.CC=C=CO	240 ± 3	105 ± 3
C=NC/C(C)=C1\CC1O	288 ± 3	35 ± 3
C=NC/C=C/C#CC.O	298 ± 3	47 ± 3
C=NCCC1O/C1=C/C	329 ± 3	30 ± 3
C/C=C1\CN=CCC1O	345 ± 9	-140 ± 3


C=CCC(NC)(OC)OC=C
C=CC/C(=N/C)OC.CC=O	101 ± 3	2 ± 3
C=CC/C(=N\C)OC.CC=O	102 ± 3	-16 ± 3
C=C/C=C(\NC)OC.CC=O	150 ± 3	13 ± 3
C=CC.C=CO/C(=N/C)OC	227 ± 3	39 ± 3


C/N=C/P.C=C(Cl)C1C=N1
C=N[C@H](P)N1C[C@H]1C(=C)Cl	123 ± 3	-112 ± 3
C=N[C@H](P)[C@@H]1N[C@@H]1C(=C)Cl	132 ± 3	-126 ± 3
C=N[C@H](P)C[C@H](Cl)[C@H]1C=N1	136 ± 3	-102 ± 3
C=N[C@H](P)[C@](C)(Cl)[C@@H]1C=N1	141 ± 3	-101 ± 3


CCC(CCC(C)=O)C(C)C
C=C(O)CCC(CC)C(C)C	298 ± 2	53 ± 2


CCB1CO1.O=N[C@H]1[C@H]2SN12
CCB1OCSN2[C@@H](N=O)[C@@H]12	98 ± 3	-289 ± 3
CCB([O-])C[N+]12SC1C2N=O	146 ± 3	-7 ± 3